Computed reactions, easiest found (electronic energies, gas phase; products apart; closed-shell steps only; from a machine-learned potential, ±0.6 kcal/mol)

{
 "reactant": "CCP(N)OCOC",
 "reactions_kcal_mol": [
  {
   "product": "C=O.CCP(N)OC",
   "barrier": 81.0,
   "reaction_energy": 17.6,
   "type": "loss of formaldehyde"
  }
 ]
}